Calculated relative energies of isomers, kcal/mol (gas phase, electronic energies; best shapes found; ±0.6 kcal/mol)

isomer,energy
CS[C@@H]1COC[C@@H]1C,0
C=C(SC)C(C)CO,4
CS[C@@]1(C)OC[C@H]1C,10

isomer,energy
CC[C@@]1(C)O[C@H](C)SC1(C)C,0
C=C(C)[C@@](C)(CC)O[C@H](C)S,22
C=C(CC)OC(C)SC(C)C,23

isomer,energy
CC1(C)OCC/C1=C\F,0
CC(C)=C(CF)CC=O,2
C=C/C(=C\F)C(C)(C)O,9
C=C(C)/C(=C/F)CCO,10

isomer,energy
O=C(O)C1NCCO1,0
O=C1OCCNC1O,3
O=C(O)/C=N/CCO,7
C=NC(OC)C(=O)O,17
O=CCNC=C(O)O,22
OC1(O)C2OCCN21,35
O=C(O)/C=[NH+]/CC[O-],57